Isomers, calculated energies in kcal/mol (gas phase, no zero-point energy; best shapes found; machine-learned potential, ±0.6 kcal/mol)

| isomer | energy |
|---|---|
| O=C=CCC(=O)C1CCC=N1 | 0.0 |
| O=C=C1C[C@]1(O)[C@H]1CCC=N1 | 26.5 |
| O=C1C/C1=C(\O)C1CCC=N1 | 30.0 |

| isomer | energy |
|---|---|
| CS/C(=C\CCl)N=O | 0.0 |
| CSN1OCC=C1Cl | 2.2 |
| C=CC(Cl)(N=O)SC | 4.7 |

| isomer | energy |
|---|---|
| CN(C=O)C(=O)ON | 0.0 |
| CN1C(=O)ONC1O | 2.1 |
| CN(C=O)C1(O)NO1 | 24.5 |

| isomer | energy |
|---|---|
| C=C(NC(C)O)C(C)=O | 0.0 |
| C=C1N[C@H](C)O[C@@]1(C)O | 1.9 |
| C=C(/N=C/C)C(C)(O)O | 9.2 |